Isomers by computed energy, kJ/mol (gas phase, electronic energies; best shapes found; ±3 kJ/mol)

CSC/C=C\C#N < CSC/C=C/C#N < CC(=C=N)C1CS1 < CSCC=C=C=N
0, 2, 86, 158

C[C@@H]1CO[C@@H](Cl)[C@H](N)S1 < C[C@H](CCl)S[C@@H](N)C=O < CC(CO)S/C(N)=C/Cl < C[C@@H](S)CO[C@@H](Cl)C=N < CC(COCCl)SC=N < C/C=C/O[C@@H](Cl)[C@H](N)S < C[C@@H]1CO[C-](Cl)[C@H]([NH3+])S1
0, 18, 26, 63, 65, 84, 270